Isomers by computed energy, eV (gas phase, electronic energies; best shapes found; machine-learned potential, ±0.03 eV)

| isomer | energy |
|---|---|
| C/C(CN)=N\C(P)=C(\C)P | 0.00 |
| C[C@H](P)[C@@](C)(CN)N=C=P | 0.02 |
| C[C@]1(CN)NC(=P)[C@@]1(C)P | 0.14 |
| C[C@]1(CN)N=C(P)[C@@]1(C)P | 0.22 |
| C[C@@]1(P)[C@]2(P)NC[C@@]1(C)N2 | 0.33 |

---

| isomer | energy |
|---|---|
| O=c1cncc(O)s1 | 0.00 |
| O=C1CN=C=C(O)S1 | 1.93 |
| O=C=C=NCC(O)=S | 2.04 |
| OC#C/N=C\C(O)=S | 2.34 |
| OC1=C=NC=C(O)S1 | 2.47 |

---

| isomer | energy |
|---|---|
| C=CC(C)C(=S)C(=O)NN | 0.00 |
| CC1CCO/C(=N/N)C1=S | 0.14 |
| CC1CCOC(N=N)=C1S | 0.41 |
| CC1CCOC([NH+]=N)=C1[S-] | 0.42 |
| CC(CC=O)C(S)=C=NN | 1.09 |

---

| isomer | energy |
|---|---|
| C[Si](C)(Cl)C1CC=CC1 | 0.00 |
| C[Si]1(C)CC=CCC1Cl | 1.30 |
| C=C/C=C\[Si](C)(C)CCl | 2.07 |
| C[Si]1(C)C[C@@H]2CC[C@@]21Cl | 2.28 |
| C=C/C=C\C(Cl)[SiH](C)C | 2.38 |
| C=[Si](C)C/C=C\CCCl | 3.37 |

---

| isomer | energy |
|---|---|
| CC(=O)C(S)N(C)C | 0.00 |
| CN(C)[C@@H]1S[C@]1(C)O | 0.22 |
| C/C(O)=C(/S)N(C)C | 0.23 |
| CC(=O)C([S-])[NH+](C)C | 0.46 |
| C=C(O)C(S)N(C)C | 0.48 |

---

| isomer | energy |
|---|---|
| O[C@H]1CC[C@@H](c2cccs2)CC1 | 0.00 |
| CCC(CCC=O)c1cccs1 | 0.52 |
| C1=C[C@@H]2O[C@H]3CC[C@H](CC3)[C@H]2S1 | 0.90 |

---

| isomer | energy |
|---|---|
| C=CC([SiH3])/C(C)=N/C | 0.00 |
| C=C/C([SiH3])=C(\C)NC | 0.11 |
| C=N[C@@]1(C)[C@H](C)[C@H]1[SiH3] | 0.25 |

---

| isomer | energy |
|---|---|
| C=C(C)[C@H]1CC[C@H](C(=C)C)CC1 | 0.00 |
| C=CC[C@H]1CC[C@H](C(=C)C)CC1 | 0.11 |
| C=C(C)[C@H]1CC[C@H](C2CC2)CC1 | 0.33 |

---

| isomer | energy |
|---|---|
| CC1CSCN=C(Br)C1 | 0.00 |
| C=C(C)C/C(Br)=N\CS | 0.75 |
| CC1(C)CC1(Br)/N=C/S | 0.82 |
| C=C(C)C/C(Br)=[NH+]\C[S-] | 1.83 |

---

| isomer | energy |
|---|---|
| [SiH3]OC1=NSC(Cl)C=C1 | 0.00 |
| N=C(/C=C\C(=S)Cl)O[SiH3] | 0.32 |
| [SiH3]OC1=CC=C(Cl)SN1 | 0.43 |
| [SiH3]OC1=CCC(Cl)=S=N1 | 1.09 |
| Cl[C@@H]1C=C[C@@]2(NS1)O[SiH2]2 | 1.20 |